Isomers by computed energy, kJ/mol (gas phase, no zero-point energy; best shapes found; ±3 kJ/mol)

C[Si](C)(C)C[C@H]1C[C@H](O)CO1  0
COC(CC=O)C[Si](C)(C)C  36
COC(/C=C\O)C[Si](C)(C)C  55

NC(CCl)CC=O  0
O[C@H]1C[C@H](CCl)N1  52
[NH3+]C([CH-]Cl)CC=O  246